Loss of acetaldehyde, calculated (gas phase, electronic energies; products apart; closed-shell steps only)

(barrier, reaction energy; kcal/mol)
CC#CC(C#N)OCC>>CC=C=CC#N.CC=O  47.3 ± 0.6  -0.3 ± 0.6
CNN(C#N)C(C)O>>CC=O.CNNC#N  53.1 ± 0.6  15.8 ± 0.6
C=CO/C(C)=C\O>>C=C=CO.CC=O  57.9 ± 0.3  23.6 ± 0.3
C=C(CC)C(=S)OCC>>CC=O.CCC(C)=C=S  67.5 ± 2.1  23.2 ± 0.6
C=C(CBr)C(C)O>>C=CCBr.CC=O  88.7 ± 0.5  15.4 ± 0.5
CCC(C)(CNC)C(C)=O>>C=C(CC)CNC.CC=O  91.7 ± 0.8  30.0 ± 0.7